Loss of chloride, calculated barrier and reaction energy (gas phase, electronic energies; relative to separate molecules; products in contact; closed-shell steps only; ±0.7 kcal/mol)

(barrier, reaction energy; kcal/mol)
ClC/C=C/C1CO1.[CH2-][S+](C)C → C=C/C=C1\CO1.C[S+](C)C.[Cl-]: 34.2, -17.2
CC[C@H](Cl)[C@](C)(NC)PC → CCC1[NH+](C)C1(C)PC.[Cl-]: 37.2, +34.9
C=C(CC)C(C)(Cl)CN → CCC1=C(C)C[NH2+]C1.[Cl-]: 50.0, -8.0
CC(N)CC(Cl)(Cl)C(C)C → CC([NH3+])/C=C(\Cl)C(C)C.[Cl-]: 58.9, +34.3
CN1CSC1(Cl)CCl → C[NH+]1CS/C1=C\Cl.[Cl-]: 68.0, +38.7